Calculated reactions (gas phase, no zero-point energy; relative to separate molecules; closed-shell steps only; machine-learned potential)

C=C1CC(SC)CN1

| product | barrier (kcal/mol) |
|---|---|
| CSC1CN=C(C)C1 | 73 ± 1 |
| C=C1C[C-](SC)C[NH2+]1 | 77 ± 1 |
| C=C(CC(C)=N)SC | 78 ± 2 |
| C=C1[CH-]C(SC)C[NH2+]1 | 79 ± 1 |
| C=NC(=C)CCSC | 109 ± 1 |


CC[C@@H](C)C(=O)C[C@@H](N)O

| product | barrier (kcal/mol) |
|---|---|
| CCC(C)C(=O)CC=O.N | 45 ± 1 |
| CCC(C)C(=O)CC=N.O | 61 ± 1 |


COC(=O)/C=C/C(F)F.S

| product | barrier (kcal/mol) |
|---|---|
| CO/C(O)=C/C(S)C(F)F | 27 ± 1 |
| COC(=O)CC(S)C(F)F | 49 ± 1 |
| COC(=O)C(S)CC(F)F | 50 ± 1 |


C=CC/C=C/C(=O)OC.O

| product | barrier (kcal/mol) |
|---|---|
| C=CCC(O)CC(=O)OC | 48 ± 1 |
| COC(=O)/C=C/CC(C)O | 55 ± 1 |
| C=CCCC(O)C(=O)OC | 64 ± 1 |